Loss of ethylene, calculated (gas phase, no zero-point energy; products apart; closed-shell steps only; from a machine-learned potential)

(reaction energy; kcal/mol)
CCC(=S)/N=C1\C[C@@H](C)[C@@H]1Cl>>C=C.C[C@@H]1C[C@H](N=C=S)[C@H]1Cl  13.6 ± 0.8
C/C=N/[C@@H](CC)[C@H](C)CN>>C=C.CC/N=C/C(C)CN  28.6 ± 0.7
C=C[SiH](N)CC>>C/C=[SiH]/N.C=C  53.4 ± 0.4
CCN(C=O)C(=O)CSC>>C=C.CSCC(=O)/N=C/O  35.0 ± 0.7
CCN(C=O)C(=O)CSC>>C=C.CSCC(=O)NC=O  26.2 ± 0.7
CCOCC(C)(O)NPN>>C=C.CC(O)(CO)NPN  20.7 ± 0.7
CCC(C)=C=C(C)CC>>C=C.CC#CC(C)CC  28.3 ± 0.4
C=CN1COCN1CC>>C=C.C=CN1COCN1  23.3 ± 0.6
CCOC#CC(C)(C)N>>C=C.CC(C)(N)C=C=O  -11.7 ± 0.7
CCCC(=O)C(=O)CC#N>>C=C.C=C(O)C(=O)CC#N  30.7 ± 0.7
CC[C@@](N)(C#N)[C@H](C)Cl>>C=C.CC(Cl)C(N)=C=N  54.3 ± 0.6
CCSC(=C=C(C)C=O)NC>>C=C.CNC(=S)/C=C(/C)C=O  -1.6 ± 0.8